Computed reactions, easiest found (electronic energies, gas phase; products apart; closed-shell steps only)

CN(CN)C1=[PH]2OC12

| product | reaction energy (kcal/mol) | barrier (kcal/mol) | kind |
|---|---|---|---|
| CN(CN)C(=P)C=O | -8 ± 1 | 31 ± 2 |  |
| CN(CN)C1C=[O+][P-]1 | +34 ± 1 | 40 ± 1 |  |
| C/N=C1/COP1.C=N | +18 ± 1 | 49 ± 1 |  |
| C/N=C1\COP1.C=N | +20 ± 1 | 53 ± 1 |  |
| C=N.CNC1=[PH]2OC12 | +24 ± 1 | 64 ± 1 |  |


C=NC(O)C(C)(C)CC

| product | reaction energy (kcal/mol) | barrier (kcal/mol) | kind |
|---|---|---|---|
| C=N.CCC(C)(C)C=O | +14 ± 1 | 81 ± 1 |  |
| C=NC=O.CCC(C)C | +13 ± 1 | 91 ± 1 |  |
| C.C=NC(O)C(=C)CC | +22 ± 1 | 94 ± 2 | loss of methane |
| C=C(C)CC.C=NCO | +27 ± 1 | 105 ± 1 |  |


CCSN(C)C(C)=C(C)C

| product | reaction energy (kcal/mol) | barrier (kcal/mol) | kind |
|---|---|---|---|
| CC=S.CNC(C)=C(C)C | +12 ± 1 | 54 ± 1 |  |
| C=C.CC(C)=C(C)N(C)S | +29 ± 1 | 57 ± 1 | loss of ethylene |
| C=NSCC.CC=C(C)C | +13 ± 1 | 79 ± 1 |  |